Calculated reactions, lowest barriers found (electronic energies, gas phase; reactants and products apart)

{
 "reactant": "C=CC1=C(F)CC1",
 "reactions_kj_mol": [
  {
   "product": "C=CC(=C)C(=C)F",
   "barrier": 154,
   "reaction_energy": -18,
   "error": 2,
   "type": "ring opening"
  },
  {
   "product": "FC12CC=C1CC2",
   "barrier": 274,
   "reaction_energy": 135,
   "error": 2,
   "type": "ring closure (ring of 4)"
  },
  {
   "product": "C/C=C1\\CC=C1F",
   "barrier": 339,
   "reaction_energy": 13,
   "error": 2,
   "type": "[1,5] hydrogen shift"
  },
  {
   "product": "C=C.C=CC#CF",
   "barrier": 437,
   "reaction_energy": 229,
   "error": 9,
   "type": "retro-[2+2] cycloaddition"
  }
 ]
}

---

{
 "reactant": "C1CC2=C(O1)P2.CC(C)=CSS",
 "reactions_kj_mol": [
  {
   "product": "C=C(C)[C@@H](SS)[C@]12OCC[C@H]1P2",
   "barrier": 60,
   "reaction_energy": -250,
   "error": 4,
   "type": "addition"
  }
 ]
}

---

{
 "reactant": "C=CN1C[C@@H](C)N[C@@H]1O",
 "reactions_kj_mol": [
  {
   "product": "C/C=N/CC(C)NC=O",
   "barrier": 135,
   "reaction_energy": -50,
   "error": 3
  },
  {
   "product": "C=CN(C=O)CC(C)N",
   "barrier": 164,
   "reaction_energy": -30,
   "error": 3
  },
  {
   "product": "C=CN1C=NC(C)C1.O",
   "barrier": 176,
   "reaction_energy": 21,
   "error": 3,
   "type": "loss of water"
  },
  {
   "product": "C/C=N\\CC(C)/N=C/O",
   "barrier": 200,
   "reaction_energy": 15,
   "error": 3
  },
  {
   "product": "C=CNCC(C)NC=O",
   "barrier": 202,
   "reaction_energy": -33,
   "error": 3
  },
  {
   "product": "C/C=N/CC(C)/N=C/O",
   "barrier": 274,
   "reaction_energy": 3,
   "error": 3
  },
  {
   "product": "C=CNCC(C)/N=C\\O",
   "barrier": 285,
   "reaction_energy": 32,
   "error": 3
  },
  {
   "product": "[CH-]=C[NH+]1CC(C)NC1O",
   "barrier": 322,
   "reaction_energy": 299,
   "error": 3,
   "type": "[1,3] hydrogen shift"
  }
 ]
}

---

{
 "reactant": "[C-]#[N+]C(=O)/C(F)=N\\C",
 "reactions_kj_mol": [
  {
   "product": "[C-]#[N+]/C(O)=C(\\F)N=C",
   "barrier": 178,
   "reaction_energy": 32,
   "error": 3,
   "type": "[1,5] hydrogen shift"
  },
  {
   "product": "[C-]#[N+]C(=O)[C-](F)[NH+]=C",
   "barrier": 291,
   "reaction_energy": 74,
   "error": 3,
   "type": "[1,2] hydrogen shift"
  }
 ]
}

---

{
 "reactant": "CC1(C)N[C@@H]1[C@@H](F)Cl",
 "reactions_kj_mol": [
  {
   "product": "CC(C)=[NH+][CH-]C(F)Cl",
   "barrier": 198,
   "reaction_energy": 76,
   "error": 3,
   "type": "ring opening"
  },
  {
   "product": "CC1(C)N[C@@H](F)[C@@H]1Cl",
   "barrier": 262,
   "reaction_energy": -34,
   "error": 2
  },
  {
   "product": "CC(C)(Cl)[C@@H]1N[C@H]1F",
   "barrier": 311,
   "reaction_energy": 0,
   "error": 3
  },
  {
   "product": "CC1(C)N/C1=C/Cl.F",
   "barrier": 327,
   "reaction_energy": 98,
   "error": 2,
   "type": "loss of hydrogen fluoride"
  },
  {
   "product": "CC1(C)[NH2+][C-]1C(F)Cl",
   "barrier": 333,
   "reaction_energy": 189,
   "error": 2,
   "type": "[1,2] hydrogen shift"
  }
 ]
}

---

{
 "reactant": "C=N[C@@H]1C[C@]1(C)C(C)C",
 "reactions_kj_mol": [
  {
   "product": "C/N=C\\CC(C)=C(C)C",
   "barrier": 166,
   "reaction_energy": -17,
   "error": 3
  },
  {
   "product": "C/N=C/CC(C)=C(C)C",
   "barrier": 201,
   "reaction_energy": -33,
   "error": 3
  },
  {
   "product": "C=C(C/C=N/C)C(C)C",
   "barrier": 244,
   "reaction_energy": -27,
   "error": 3
  }
 ]
}

---

{
 "reactant": "C=C(C)/N=C(/C)C(=C)C",
 "reactions_kj_mol": [
  {
   "product": "CC1=NC(C)=C(C)CC1",
   "barrier": 119,
   "reaction_energy": -102,
   "error": 3,
   "type": "ring closure (ring of 6)"
  },
  {
   "product": "C=C(C)C1(C)CC(C)=N1",
   "barrier": 154,
   "reaction_energy": 2,
   "error": 3,
   "type": "ring closure (ring of 4)"
  },
  {
   "product": "CC1=N[C@@]2(C)C[C@@]2(C)C1",
   "barrier": 190,
   "reaction_energy": -66,
   "error": 9
  },
  {
   "product": "C=C1CC(C)(C)N=C1C",
   "barrier": 210,
   "reaction_energy": -105,
   "error": 3
  },
  {
   "product": "C=C1CCC(C)C(C)=N1",
   "barrier": 278,
   "reaction_energy": -92,
   "error": 9
  },
  {
   "product": "C=C=C(C)/N=C(/C)CC",
   "barrier": 325,
   "reaction_energy": 54,
   "error": 3,
   "type": "[1,5] shift of a group"
  }
 ]
}

---

{
 "reactant": "CCC1[SH+][BH-]1C.SC1CN1CCl",
 "reactions_kj_mol": [
  {
   "product": "CBSC1CN1CCl.CCCS",
   "barrier": 114,
   "reaction_energy": -70,
   "error": 4
  }
 ]
}